[R]CC(=O)SC with ammonia (addition): calculated barriers against R (gas phase, electronic energies; relative to separate molecules; lowest routes found)

R = aminomethyl: CSC(=O)CCN.N → CSC(N)(O)CCN

| R | barrier (kcal/mol) | reaction energy (kcal/mol) |
|---|---|---|
| fluoro | 35.4 ± 0.5 | -1.6 ± 0.5 |
| carboxymethyl | 40.6 ± 0.7 | 1.7 ± 0.7 |
| 4-pyridyl | 36.8 ± 0.8 | -0.3 ± 0.8 |
| isopropenyl | 41.3 ± 0.6 | 1.4 ± 0.6 |
| methylsulfinyl | 30.9 ± 0.6 | -0.5 ± 0.6 |
| 2-oxopropyl | 41.1 ± 0.7 | 3.0 ± 0.7 |
| methoxymethyl | 34.2 ± 0.6 | 0.5 ± 0.6 |
| H | 39.4 ± 0.4 | 1.2 ± 0.4 |
| isopropyl | 41.1 ± 0.7 | 4.2 ± 0.6 |
| cyanomethyl | 35.8 ± 0.6 | -0.1 ± 0.6 |
| formyl | 35.0 ± 0.6 | -0.3 ± 0.6 |
| aminomethyl | 40.5 ± 0.6 | 3.5 ± 0.6 |